Loss of methanol: 6 computed examples (electronic energies, gas phase; products apart; closed-shell steps only; from a machine-learned potential, ±0.6 kcal/mol)

(reaction energy; kcal/mol)
CO[C@@]1(C[SiH3])N[C@H]1N>>CO.N=CC(=N)C[SiH3]  -1.5
COCNC(N)=S>>C=NC(N)=S.CO  +23.2
COCNC(=S)NO>>C=NC(=S)NO.CO  +19.8
COC(=O)[Si@@H](Cl)[C@@H](C)N>>CC(N)[Si](Cl)=C=O.CO  +49.9
COC(N)(Cl)COC(C)C>>CC(C)O/C=C(/N)Cl.CO  +26.1
CO[C@@]1(C[SiH3])N[C@H]1N>>CO.N=CN[C]C[SiH3]  +36.2